Calculated reactions, lowest barriers found (gas phase, electronic energies; relative to separate molecules; machine-learned potential, ±0.9 kcal/mol)

reaction, barrier, reaction energy (kcal/mol)
N=CC(=S)Cl.NP(F)C(=O)N1OS1>>N/C=C(/Cl)SNP(F)C(=O)N1OS1,25.6,-10.1
N=CC(=S)Cl.NP(F)C(=O)N1OS1>>NP(F)C1(N2OS2)NC2[C-](Cl)[S+]2O1,36.7,34.0
N=CC(=S)Cl.NP(F)C(=O)N1OS1>>N=CC(S)(Cl)NP(F)C(=O)N1OS1,39.2,-7.6